Computed reactions and their energies (gas phase, electronic energies; ±0.6 kcal/mol)

product, reaction energy (kcal/mol)

From S=C1O[C@H]2C[C@@H]1CCO2
OC(=S)C1C=COCC1	8
O=C1S[C@H]2C[C@@H]1CCO2	-11
SC1=C2CCOC(C2)O1	48
OCCC1C=COC1=S	16
S=COC1CC=CCO1	22
C=C[C@H]1C[C@@H](O)OC1=S	9

---

From C=N/C(C)=C\OO/C=C/O
C=N[C@](C)(C=O)[C@H](O)C=O	-84